Computed reactions, easiest found (gas phase, electronic energies; reactants and products apart; closed-shell steps only)

**C#Cc1ccns1.O=C1N=NP1**
1. C=C(c1ccns1)N1N=PC1=O; ΔE -195 ± 4 kJ/mol, Ea = 85 ± 4 kJ/mol  (addition)
2. N#N.[O-]C(=P)C=C=C1C=CN=[S+]1; ΔE -135 ± 9 kJ/mol, Ea = 163 ± 9 kJ/mol
3. O=C1N=NP1C=C=C1CC=NS1; ΔE -48 ± 4 kJ/mol, Ea = 186 ± 4 kJ/mol  (addition)

* * *

**CCC1=NCC(=O)C(C)S1**
1. C=CC(=O)CNC(=S)CC; ΔE 25 ± 3 kJ/mol, Ea = 255 ± 3 kJ/mol
2. C=NC(=S)CC.CC=C=O; ΔE 195 ± 3 kJ/mol, Ea = 286 ± 3 kJ/mol  (retro-[4+2] cycloaddition)
3. CC/C=N/CC(=O)C(C)=S; ΔE 95 ± 3 kJ/mol, Ea = 292 ± 3 kJ/mol
4. CCS/C(CC)=N\C=C=O; ΔE 111 ± 3 kJ/mol, Ea = 369 ± 3 kJ/mol

* * *

**CC[C@H](CS)[C@@H](C)F**
1. C/C=C(/CC)CS.F; ΔE 54 ± 2 kJ/mol, Ea = 255 ± 2 kJ/mol  (loss of hydrogen fluoride)
2. C=CC(CC)CS.F; ΔE 63 ± 2 kJ/mol, Ea = 267 ± 2 kJ/mol  (loss of hydrogen fluoride)
3. C=C(CC)C(C)F.S; ΔE 80 ± 2 kJ/mol, Ea = 306 ± 2 kJ/mol  (loss of hydrogen sulfide)
4. C=S.CCCC(C)F; ΔE 108 ± 2 kJ/mol, Ea = 340 ± 2 kJ/mol

* * *

**N=C=C(N)C(O)(Cl)CO**
1. Cl.N=C=C(N)C(=O)CO; ΔE 20 ± 3 kJ/mol, Ea = 77 ± 3 kJ/mol  (loss of hydrogen chloride)
2. Cl.N#C/C(N)=C(/O)CO; ΔE -46 ± 3 kJ/mol, Ea = 125 ± 3 kJ/mol  (loss of hydrogen chloride)
3. NC1=C(N)C(O)(Cl)CO1; ΔE -89 ± 3 kJ/mol, Ea = 194 ± 3 kJ/mol
4. N=C1OC[C@](O)(Cl)[C@H]1N; ΔE -138 ± 3 kJ/mol, Ea = 246 ± 3 kJ/mol
5. N#C/C(N)=C(/Cl)CO.O; ΔE -46 ± 3 kJ/mol, Ea = 255 ± 3 kJ/mol  (loss of water)
6. N=CC(=N)C(O)(Cl)CO; ΔE -60 ± 3 kJ/mol, Ea = 265 ± 3 kJ/mol